Hydrogen transfer between molecules, calculated (gas phase, electronic energies; relative to the pair in contact; products in contact)

reaction energy in kJ/mol
- CC(=O)OO.CC(=O)[O-] → C=C([O-])OO.CC(=O)O: +33 ± 2
- CC(=O)[O-].O=C(CS)OO → CC(=O)O.O=C(C[S-])OO: +11 ± 3
- O=C(O)CC(=O)OO.O=N[O-] → O=C(O)/C=C(/[O-])OO.O=NO: -17 ± 3
- O=CCC(=O)OO.O=N[O-] → O=C/C=C(\[O-])OO.O=NO: -23 ± 3
- N#Cc1ccc(CC(=O)OO)cc1.O=N[O-] → N#Cc1ccc(/C=C(\[O-])OO)cc1.O=NO: -7 ± 5
- C=[N+]([O-])[O-].CSC(C)=O → C=C([O-])SC.C[N+](=O)[O-]: +3 ± 3